Computed reactions, easiest found (electronic energies, gas phase; relative to separate molecules; from a machine-learned potential, ±3 kJ/mol)

reactant: CC12CC=C1C(=S)OC2
product: C=CC1=C(C)COC1=S
barrier: 114 kJ/mol
reaction energy: -124 kJ/mol

reactant: CC12CC=C1C(=S)OC2
product: C[C@@]12COC3=C1[C@@H](C2)S3
barrier: 217 kJ/mol
reaction energy: 134 kJ/mol

reactant: CC12CC=C1C(=S)OC2
product: C=C1CC=C=C(S)OC1
barrier: 234 kJ/mol
reaction energy: 85 kJ/mol

reactant: CC12CC=C1C(=S)OC2
product: CC1(C=O)CCC1=C=S
barrier: 298 kJ/mol
reaction energy: -6 kJ/mol

reactant: CC12CC=C1C(=S)OC2
product: CC12C=CC1=C(S)OC2
barrier: 303 kJ/mol
reaction energy: 75 kJ/mol

reactant: COCC(=O)S.NOCSC=O
product: COCC(=S)OC(O)SCON
barrier: 68 kJ/mol
reaction energy: 2 kJ/mol